Calculated reaction energies (gas phase, electronic energies; products apart; closed-shell steps only; machine-learned potential, ±0.4 kcal/mol)

C=C(C)[CH2:3][CH:1](OC)[O:2]C>>C=C(C)/[CH:3]=[CH:1]\OC.C[OH:2]
broken C1–O2, C3–H4; formed O2–H4
energy change 18.1 kcal/mol

CO[CH:1]([O:2][CH3:3])[CH2:4]C(C)=[CH2:5]>>CC(=[CH2:4])[CH2:5][CH3:3].CO[CH:1]=[O:2]
broken C1–C4, O2–C3; formed C3–C5
energy change -12.7 kcal/mol

COC(C[C:2](C)=[CH2:3])O[CH3:1]>>COC1C[C:2](C)([CH3:3])[CH2:1]O1
broken C1–H4; formed C1–C2, C3–H4
energy change -22.9 kcal/mol

C=C(C)C[CH:1](OC)[O:2][CH3:3]>>C=C(C)C[C:1](OC)=[O:2].[CH4:3]
broken C1–H4, O2–C3; formed C3–H4
energy change -20.7 kcal/mol

COC(C[C:2](C)=[CH2:3])O[CH3:1]>>CO[C@H]1C[C@@H:2](C)[CH2:3][CH2:1]O1
broken C1–H4; formed C1–C3, C2–H4
energy change -23.3 kcal/mol

COC(OC)[CH2:1][C:2](C)=[CH2:3]>>COC(OC)[CH3:1].C[C:2]#[CH:3]
broken C1–C2, C3–H4; formed C1–H4
energy change 33.5 kcal/mol